Calculated start, saddle point and product (gas phase, electronic energies; from a machine-learned potential, ±0.7 kcal/mol)

CCC(O)(ON)C(=O)OCN → CCC(=O)ON.NCO.[C-]#[O+]

Start (Å)
C 1.5 0.8 2.1
C 0.0 0.8 1.9
C -0.5 0.9 0.5
O -1.9 1.1 0.5
O 0.2 2.1 -0.1
N -0.2 2.2 -1.5
C -0.1 -0.3 -0.4
O 1.0 -0.5 -0.7
O -1.1 -1.0 -0.7
C -0.8 -2.2 -1.6
N -0.1 -3.1 -0.8
H 1.8 0.7 3.1
H 2.0 -0.0 1.5
H 2.0 1.7 1.7
H -0.4 1.6 2.4
H -0.4 -0.1 2.3
H -2.2 0.8 -0.3
H -0.7 3.1 -1.5
H 0.7 2.3 -1.9
H -0.2 -1.8 -2.4
H -1.8 -2.5 -1.9
H -0.5 -4.1 -0.9
H 0.9 -3.1 -0.9

Saddle point (Å), 51.2 kcal/mol above the start
C 1.9 1.3 1.9
C 0.4 1.1 1.8
C -0.2 1.1 0.4
O -1.4 0.8 0.3
O 0.3 2.2 -0.3
N -0.2 2.1 -1.6
C 0.6 -0.2 -0.4
O 1.5 -0.6 -1.0
O -0.7 -1.4 -0.1
C -1.1 -2.2 -1.2
N -1.5 -3.5 -0.7
H 2.2 1.3 3.0
H 2.4 0.5 1.4
H 2.2 2.3 1.5
H -0.2 2.0 2.3
H 0.1 0.2 2.3
H -1.3 -0.6 0.1
H -1.2 2.3 -1.5
H 0.2 3.0 -2.0
H -0.2 -2.3 -1.9
H -1.9 -1.8 -1.7
H -2.1 -4.0 -1.3
H -0.7 -4.2 -0.6

Product (Å), 6.3 kcal/mol from the start
C 2.0 1.8 1.5
C 0.7 1.1 1.4
C -0.1 1.4 0.1
O -1.1 0.8 -0.2
O 0.4 2.5 -0.5
N -0.3 2.8 -1.7
C 1.6 -0.6 -1.6
O 1.3 -1.4 -2.3
O -0.5 -1.9 0.5
C -1.0 -2.9 -0.3
N -2.4 -3.1 -0.1
H 2.6 1.5 2.4
H 2.7 1.6 0.6
H 1.9 2.9 1.5
H 0.1 1.3 2.2
H 0.8 0.0 1.4
H -1.0 -1.1 0.3
H -1.2 2.2 -1.7
H -0.6 3.8 -1.6
H -0.4 -3.8 0.0
H -0.8 -2.8 -1.4
H -2.9 -3.6 -0.8
H -2.6 -3.5 0.8

Changing bonds at start, saddle and product (Å; atoms numbered as listed): C3–C7 1.54, 1.76, 3.17; O4–H17 0.96, 1.44, 1.98; C7–O9 1.34, 1.84, 3.22; O9–H17 2.14, 1.04, 0.97


C=[NH2+].CC(C)C1CO1 → CC(C)C1COC[NH2+]1

Start (Å)
C -0.6 1.1 1.0
O -0.2 -0.3 1.2
C -0.3 0.2 -0.1
C 1.0 0.2 -0.9
C 0.7 1.1 -2.2
C 2.2 0.7 -0.2
H -1.6 1.3 1.3
H 0.2 1.7 1.4
H -1.2 -0.1 -0.7
H 1.1 -0.8 -1.2
H 1.6 1.0 -2.8
H -0.1 0.7 -2.8
H 0.5 2.1 -2.0
H 2.3 0.2 0.8
H 3.1 0.6 -0.8
H 2.1 1.8 0.0
C -1.6 -1.5 1.8
N -2.0 -2.3 0.8
H -2.2 -0.7 2.1
H -0.9 -1.9 2.5
H -2.8 -2.0 0.2
H -1.5 -3.1 0.6

Saddle point (Å), 14.8 kcal/mol above the start
C -0.6 1.0 0.8
O -0.3 -0.2 1.6
C -0.4 0.2 -0.4
C 0.9 0.1 -1.0
C 0.6 1.1 -2.2
C 2.1 0.4 -0.2
H -1.7 1.3 1.0
H 0.1 1.8 1.0
H -1.3 -0.3 -0.9
H 0.9 -0.9 -1.6
H 1.5 1.1 -2.8
H -0.2 0.9 -2.8
H 0.5 2.1 -1.8
H 2.2 -0.3 0.6
H 3.0 0.3 -0.9
H 2.1 1.4 0.1
C -1.3 -1.1 2.0
N -1.7 -1.9 0.8
H -2.2 -0.5 2.3
H -0.9 -1.6 2.8
H -2.6 -2.1 0.8
H -1.1 -2.7 0.8

Product (Å), -34.7 kcal/mol from the start
C -0.7 1.1 0.8
O -0.3 0.5 2.0
C -0.7 -0.0 -0.2
C 0.5 -0.2 -1.1
C 0.5 1.0 -2.1
C 1.8 -0.2 -0.3
H -1.7 1.6 0.9
H -0.0 1.9 0.6
H -1.6 0.0 -0.8
H 0.4 -1.1 -1.6
H 1.4 0.8 -2.8
H -0.4 1.0 -2.7
H 0.7 1.9 -1.6
H 1.8 -1.0 0.5
H 2.6 -0.4 -0.9
H 2.0 0.7 0.3
C -1.0 -0.7 2.1
N -0.9 -1.3 0.7
H -2.1 -0.5 2.3
H -0.6 -1.4 2.8
H -1.7 -1.8 0.4
H -0.0 -1.8 0.6

Bond lengths, start to saddle to product (Å; atoms in order): O2–C3 1.47, 2.10, 2.34; O2–C17 1.86, 1.44, 1.37; C3–N18 3.15, 2.72, 1.53